[R]CC#N with hydroxide (hydrogen transfer between molecules): calculated barriers for 6 substituents R (gas phase, no zero-point energy; relative to the pair in contact; products in contact; lowest routes found; from a machine-learned potential)

R = methyl: CCC#N.[OH-] → C[CH-]C#N.O

R,barrier / kJ/mol,reaction energy / kJ/mol
4-chlorophenyl,2 ± 3,-84 ± 3
4-methoxyphenyl,3 ± 4,-71 ± 4
methyl,3 ± 1,-21 ± 1
cyclopropyl,4 ± 2,-32 ± 2
ethyl,7 ± 2,-18 ± 2
2-oxopropyl,7 ± 2,-23 ± 2